Isomers by computed energy, kcal/mol (electronic energies, gas phase; best shapes found; ±0.6 kcal/mol)

CC1(O)COC(C)(C)S1 < CC1(S)COC(C)(C)O1 < C[C@H]1CS[C@](C)(O)CO1 < C=C(C)OCC(C)(O)S
0.0, 3.9, 4.4, 17.3

C=C(OC(C)CS)C(N)=O < CC(=O)C(N)(O)C/C=C/S < CC(=O)C(N)(O)C/C=C\S < C=C1O[C@H](CS)C[C@]1(N)O < C=C(O)C(N)(O)C/C=C/S < C[C@@]12N[C@]1(O)C[C@@H](CS)O2
0.0, 4.6, 6.4, 7.2, 16.7, 19.5

CC1C=NNC1(C)C < C=C1CC(C)(C)NN1 < CC1(C)NC1CC=N < C=C1CNNC1(C)C < CC1(C)NN[C@H]2C[C@H]21
0.0, 9.2, 12.4, 18.2, 24.0

CCC(C)(Cl)C/C=C(/C)S < CCC(C)(Cl)C/C(C)=C\S < CC[C@](C)(Cl)/C=C/[C@@H](C)S ≈ C=C(S)CCC(C)(Cl)CC < CC[C@](C)(Cl)C[C@@H](C)C=S < CCC(C)(Cl)CCCC=S < CC[C@](C)(Cl)C[C@H]1C[C@H]1S
0.0, 1.3, 3.0, 3.0, 3.3, 3.8, 10.9

CC(=S)N(N)S < CC(S)(S)N=N < CC(=S)N([NH3+])[S-]
0.0, 1.3, 12.6

C=C/C=C1/OC/C1=C/C < C=CC#C/C(=C\C)CO < C=CC#CC1(CC)CO1 < C=CC1=C=C(CC)CO1
0.0, 2.2, 16.6, 24.3